Substituent effects on [R]C1=CC(=O)OC1=O with water (addition), computed (gas phase, no zero-point energy; relative to separate molecules; lowest routes found; from a machine-learned potential)

R = trifluoromethyl: O.O=C1C=C(C(F)(F)F)C(=O)O1 → O=C1CC(O)(C(F)(F)F)C(=O)O1

barrier, reaction energy (eV)
trifluoromethyl: 2.24 ± 0.04, -0.62 ± 0.04
H: 2.26 ± 0.01, -0.46 ± 0.01
hydroxy: 2.28 ± 0.02, -0.43 ± 0.02
carboxymethyl: 2.31 ± 0.02, -0.45 ± 0.02
silyl: 2.37 ± 0.03, -0.24 ± 0.03